[R]CS(=O)(=O)Cl with methanethiol (addition): computed barriers against R (gas phase, electronic energies; relative to separate molecules; lowest routes found; ±0.7 kcal/mol)

R = 2-thienyl: CS.O=S(=O)(Cl)Cc1cccs1 → CSS(=O)(O)(Cl)Cc1cccs1

| R | barrier (kcal/mol) | reaction energy (kcal/mol) |
|---|---|---|
| dihydroxyboryl | 47.7 | 38.5 |
| propynyl | 43.1 | 34.6 |
| 2-thienyl | 41.8 | 34.0 |
| methoxycarbonyl | 46.6 | 37.4 |
| H | 43.8 | 36.0 |
| 2-furyl | 49.3 | 38.9 |
| methyl | 42.1 | 35.0 |
| isopropyl | 41.9 | 34.6 |
| methoxy | 41.2 | 32.6 |
| propargyl | 50.1 | 40.7 |
| carboxy | 45.7 | 35.6 |
| ethynyl | 48.9 | 38.5 |